Calculated relative energies of isomers, kJ/mol (gas phase, electronic energies; best shapes found; ±2 kJ/mol)

isomer,energy
CC(C)(C)C(S)NS,0
CC(NS)C(C)(C)S,4
CC(C)(C)C(S)[NH2+][S-],55
CC(C)(C)C([S-])[NH2+]S,123

---

isomer,energy
O=C1CCCN1O,0
O/N=C1/CCCO1,60
ONC1=CCCO1,129
[O-][N+]#CCCCO,156